Easiest computed reactions found for COCCN=C=N, by partner (gas phase, electronic energies; relative to separate molecules; closed-shell steps only; from a machine-learned potential, ±3 kJ/mol)

| partner | products | barrier (kJ/mol) | reaction energy (kJ/mol) |
|---|---|---|---|
| hydrogen chloride | COCC/N=C(/N)Cl | 28 | -74 |
| formonitrile oxide | COCCn1cnoc1=N | 78 | -232 |
| cyclopentadiene | COCC/N=C(/N)C1C=CC=C1 | 124 | -92 |
| hydrogen cyanide | COCCN(C#N)C=N | 127 | -63 |
| methylenetrimethylphosphorane | COCCN1[C]NP(C)(C)(C)C1 | 135 | -24 |
| ammonia | COCCN=C(N)N | 136 | -96 |
| silane | COCC/N=C/N[SiH3] | 145 | -175 |
| water | COCC/N=C(/N)O | 165 | -82 |
| nitrone | COCC(CN(C)O)N=C=N | 187 | -93 |
| trimethylphosphine | COCCNC(=N)CP(C)C | 300 | -100 |